Easiest reactions found, calculated (gas phase, electronic energies; products apart; closed-shell steps only; machine-learned potential)

C=C/C(O)=C(\C)C(=S)CBr
  C=CC(=O)/C(C)=C(\S)CBr   ΔE = +3.0 ± 0.7 kcal/mol, barrier 8.1 ± 0.7 kcal/mol  ([1,5] hydrogen shift)
  C=C(C(=S)CBr)/C(O)=C\C   ΔE = +11.9 ± 0.7 kcal/mol, barrier 43.0 ± 0.8 kcal/mol  ([1,5] hydrogen shift)
  C[C@@H]1C(=O)[C@]1(C)C(=S)CBr   ΔE = +24.8 ± 0.7 kcal/mol, barrier 59.4 ± 0.8 kcal/mol
  CC1=C(O)[C@@H](C)[C@@H](Br)C1=S   ΔE = -19.1 ± 0.7 kcal/mol, barrier 85.1 ± 2.1 kcal/mol

CO/C(C)=N\C#CN=S
  CSN=C=C=NC(C)=O   ΔE = -25.4 ± 2.1 kcal/mol, barrier 33.7 ± 2.1 kcal/mol  ([1,7] shift of a group)
  CC(=O)/N=C(\C)C#[N+][S-]   ΔE = -51.4 ± 2.1 kcal/mol, barrier 43.7 ± 2.1 kcal/mol  ([1,4] shift of a group)

OC[C@@](F)(Br)[C@H](S)Br
  Br.OCC(F)(Br)C=S   ΔE = +16.4 ± 0.6 kcal/mol, barrier 40.7 ± 0.6 kcal/mol  (loss of hydrogen bromide)
  OCC(F)(Br)[CH-][SH+]Br   ΔE = +25.7 ± 0.6 kcal/mol, barrier 42.7 ± 2.1 kcal/mol  ([1,2] shift of a group)

C/C=C1\[C@@H](OC)[C@@]1(CC)CN
  C=N.CCC1=C(CC)C1OC   ΔE = +29.6 ± 0.8 kcal/mol, barrier 59.2 ± 0.8 kcal/mol